Computed reactions and their energies (electronic energies, gas phase; relative to separate molecules; products apart, ions in contact; closed-shell steps only; from a machine-learned potential)

reaction, reaction energy (kcal/mol)
C=C/C=C\OC.N=C=NCCCO >> CO/C=C\CCN=C=NCCCO  -17.0 ± 0.9
C=C/C=C\OC.N=C=NCCCO >> C=CC(COC)OCCCN=C=N  -11.3 ± 0.9
[O+]#CCOc1ccccc1 >> C1=[O+]c2ccccc2OC1  -6.6 ± 0.4
CNN(C)C(C)CO >> C=N.CNC(C)CO  -1.6 ± 0.6
CNN(C)C(C)CO >> C=C(C)N(C)NC.O  9.3 ± 0.6
B1C=CC2(C1)CO2 >> C=C1C=CBOC1  -45.3 ± 0.5
B1C=CC2(C1)CO2 >> OCC1=CBC=C1  0.7 ± 0.5
B1C=CC2(C1)CO2 >> OCC1=CC=BC1  32.5 ± 0.5
B1C=CC2(C1)CO2 >> OCC1=C=CBC1  51.0 ± 2.1
N=C=NCOc1ccccc1.O=[O+][O-] >> N=C=NCO[C@]12C=CC=C[C@H]1OOO2  -25.1 ± 1.0
N=C=NCOc1ccccc1.O=[O+][O-] >> N=C=NCOC1=CC=C[C@H]2OOO[C@@H]12  -21.6 ± 1.0
N=C=NCOc1ccccc1.O=[O+][O-] >> N=C=NCOc1ccccc1OOO  -40.3 ± 1.0
COC1=CC(=O)NC1=O.c1ccoc1 >> CO[C@]12C(=O)NC(=O)[C@H]1[C@@H]1C=C[C@H]2O1  -10.3 ± 1.0
COC1=CC(=O)NC1=O.c1ccoc1 >> COC1=C[C@]2(NC1=O)O[C@@H]1C=C[C@H]2O1  16.5 ± 1.0
COC1=CC(=O)NC1=O.c1ccoc1 >> COC1=CC(OC2C=COC2)=NC1=O  19.8 ± 1.0
COC1=CC(=O)NC1=O.c1ccoc1 >> CO[C@]12C=C(NC1=O)O[C@H]1OC=C[C@H]12  62.4 ± 1.0
COC1=CC(=O)NC1=O.c1ccoc1 >> COC1(c2ccoc2)C=C(O)NC1=O  4.2 ± 1.0
CC(=O)NCN=C=N.CNC >> CC(=O)NCNC#N.CNC  -6.6 ± 0.8
CC(=O)NCN=C=N.CNC >> C/C([O-])=N/CNC#N.C[NH2+]C  -0.8 ± 0.8
N=C=NCC(F)(F)F.O=CO >> N#CNCC(F)(F)F.O=CO  -2.8 ± 0.8
N=C=NCC(F)(F)F.O=CO >> N/C(=N/CC(F)(F)F)OC=O  -16.9 ± 0.8
N=C=NCC(F)(F)F.O=CO >> N#CN(CC(F)(F)F)C(O)O  -2.0 ± 0.8
N=C=NCC(F)(F)F.O=CO >> N=C(O)N(C=O)CC(F)(F)F  -22.9 ± 0.8
N=C=NCC(F)(F)F.O=CO >> N=C(/N=C/C(F)(F)F)OCO  8.1 ± 0.8